Substituent effects on [R]c1ccccn1, calculated (gas phase, electronic energies; closed-shell steps only; lowest routes found; ±0.6 kcal/mol)

R = acetyl: CC(=O)c1ccccn1 → CC(=O)C1=NC=C=CC1

| R | barrier (kcal/mol) | reaction energy (kcal/mol) |
|---|---|---|
| dimethylphosphino | 113 | 74 |
| silyl | 113 | 76 |
| acetoxy | 114 | 76 |
| hydroperoxy | 116 | 71 |
| propynyl | 113 | 75 |
| bromo | 115 | 75 |
| methylthio | 114 | 72 |
| fluoromethyl | 114 | 76 |
| dimethylamino | 113 | 71 |
| chloro | 115 | 76 |
| hydroxy | 114 | 73 |
| chloromethyl | 114 | 75 |
| hydroxymethyl | 114 | 75 |
| methoxymethyl | 113 | 76 |
| ethyl | 113 | 75 |
| acetyl | 113 | 77 |
| fluoro | 116 | 76 |
| dihydroxyboryl | 112 | 76 |
| cyanomethyl | 115 | 77 |
| methoxy | 114 | 72 |
| trifluoromethoxy | 116 | 75 |